Computed reactant, transition state and product (gas phase, electronic energies; ±0.5 kcal/mol)

CO[C@]1(C)CO[C@H]2C[C@]21C → C=C1OC[C@@](C)(OC)[C@@H]1C

Start (Å)
C -0.06 -1.41 -2.34
O 0.53 -0.56 -1.39
C -0.22 -0.37 -0.19
C -0.43 -1.68 0.54
C -1.54 0.38 -0.49
O -1.71 1.36 0.53
C -0.43 1.76 0.95
C 0.12 0.91 2.06
C 0.55 0.68 0.63
C 1.98 0.98 0.27
H -0.04 -2.45 -2.03
H 0.52 -1.30 -3.25
H -1.10 -1.13 -2.56
H -1.03 -1.53 1.44
H -0.96 -2.40 -0.08
H 0.53 -2.10 0.83
H -2.43 -0.26 -0.47
H -1.45 0.86 -1.47
H -0.22 2.81 0.86
H -0.59 0.24 2.53
H 0.87 1.34 2.71
H 2.35 1.79 0.89
H 2.61 0.10 0.44
H 2.08 1.26 -0.77

Saddle point (Å), 61 kcal/mol above the start
C -0.34 -0.97 -2.75
O 0.39 -0.35 -1.71
C -0.24 -0.39 -0.43
C -0.53 -1.83 0.02
C -1.49 0.50 -0.37
O -1.49 1.09 0.93
C -0.16 1.22 1.32
C 0.07 1.88 2.56
C 0.64 0.29 0.56
C 2.08 0.04 0.79
H -0.33 -2.06 -2.67
H 0.14 -0.69 -3.68
H -1.38 -0.64 -2.77
H -0.96 -1.81 1.02
H -1.25 -2.31 -0.64
H 0.39 -2.41 0.04
H -2.43 -0.03 -0.48
H -1.40 1.27 -1.14
H 0.39 1.99 0.63
H 1.08 1.92 2.95
H -0.64 2.63 2.87
H 2.59 0.96 1.09
H 2.23 -0.68 1.61
H 2.57 -0.35 -0.10

Product (Å), -17 kcal/mol from the start
C -0.41 -0.99 -2.75
O 0.35 -0.26 -1.81
C -0.20 -0.21 -0.50
C -0.38 -1.59 0.11
C -1.50 0.61 -0.44
O -1.53 1.16 0.88
C -0.25 1.20 1.38
C -0.01 1.61 2.62
C 0.71 0.69 0.34
C 1.98 0.07 0.87
H -0.40 -2.06 -2.53
H 0.06 -0.82 -3.71
H -1.44 -0.64 -2.79
H -0.67 -1.49 1.15
H -1.16 -2.15 -0.40
H 0.55 -2.15 0.05
H -2.41 0.02 -0.57
H -1.47 1.40 -1.18
H 0.97 1.53 -0.32
H 1.01 1.62 2.99
H -0.81 1.95 3.26
H 2.60 0.82 1.36
H 1.77 -0.71 1.60
H 2.56 -0.36 0.05

Changing bonds at start, saddle and product (Å; atoms numbered as listed): C7-H19 1.08, 1.17, 2.12; C8-C9 1.51, 2.62, 2.56; C9-H19 2.28, 1.73, 1.10